Reactions found by calculation (gas phase, electronic energies; reactants and products apart; machine-learned potential, ±0.03 eV)

reactant: C[P:3](C)(C)=[CH2:2].Cl[CH:1]1CS1
product: C[P:3](C)(C)([C:1]1(Cl)CS1)[CH3:2]
bonds: broken C1–H4; formed C1–P3, H4–C2
barrier: 0.68 eV
reaction energy: -0.28 eV

reactant: C[P:3](C)(C)=[CH2:2].ClC1S[CH2:1]1
product: C[P:3](C)(C)([CH:1]1SC1Cl)[CH3:2]
bonds: broken C1–H4; formed C1–P3, H4–C2
barrier: 1.02 eV
reaction energy: -0.15 eV

---

reactant: C=[N+:2](C)[O-:3].CS(=O)(=O)C1C[S:1]1
product: C=[N:2]C.CS(=O)(=O)C1C[S:1]1=[O:3]
bonds: broken N2–O3; formed S1–O3
barrier: 2.01 eV
reaction energy: -0.59 eV